Lowest calculated barriers found (gas phase, electronic energies; products apart; closed-shell steps only; from a machine-learned potential)

# CC(=O)Cc1cc(N)[nH]n1

| product | barrier (kJ/mol) | reaction energy (kJ/mol) |
|---|---|---|
| CC(=O)Cc1cc(N)n[nH]1 | 201 ± 3 | -8 ± 3 |
| CC(=O)Cc1cc([NH3+])[n-]n1 | 234 ± 3 | +161 ± 3 |
| C/C(O)=C\c1cc(N)[nH]n1 | 270 ± 3 | +39 ± 3 |
| C=C(O)Cc1cc(N)[nH]n1 | 294 ± 3 | +40 ± 3 |
| CC(=O)/C=C1/C=C(N)NN1 | 300 ± 3 | +55 ± 3 |
| CC(=O)CC1=N[NH2+]C([NH-])=C1 | 311 ± 3 | +167 ± 3 |
| CC(=O)Cc1cc(=N)[nH][nH]1 | 457 ± 3 | +75 ± 3 |


# CS(=O)c1cc(C(F)F)[nH]n1

| product | barrier (kJ/mol) | reaction energy (kJ/mol) |
|---|---|---|
| [CH2-][S+](O)c1cc(C(F)F)[nH]n1 | 216 ± 3 | +122 ± 3 |
| CS(=O)C1=CC(C(F)F)N=N1 | 241 ± 3 | +115 ± 3 |
| C[S+](O)[c-]1cc(C(F)F)nn1 | 317 ± 3 | +98 ± 3 |
| C=S.O=c1cc(C(F)F)[nH][nH]1 | 320 ± 3 | +60 ± 3 |


# CCc1cc(NC(C)=O)[nH]n1

| product | barrier (kJ/mol) | reaction energy (kJ/mol) |
|---|---|---|
| CCc1cc(/N=C(\C)O)[nH]n1 | 196 ± 3 | +46 ± 3 |
| CCC1=N[NH2+]C(/N=C(/C)[O-])=C1 | 311 ± 3 | +153 ± 3 |
| CCC1=NN/C(=N\C(C)=O)C1 | 318 ± 3 | +60 ± 3 |
| C.CCc1cc(N=C=O)[nH]n1 | 362 ± 3 | +76 ± 3 |
| C=C(NN=C=CC)NC(C)=O | 556 ± 4 | +248 ± 3 |


# OCCc1cc[nH]n1

| product | barrier (kJ/mol) | reaction energy (kJ/mol) |
|---|---|---|
| OCCc1ccn[nH]1 | 209 ± 2 | -8 ± 2 |
| C=C1C=CNN1.C=O | 212 ± 2 | +220 ± 2 |
| OCCC1=CCN=N1 | 225 ± 2 | +106 ± 2 |
| C=Cc1cc[nH]n1.O | 288 ± 2 | +40 ± 2 |
| OCCC1=N[NH2+][C-]=C1 | 371 ± 2 | +289 ± 2 |
| C=O.Cc1cc[nH]n1 | 382 ± 2 | +75 ± 2 |


# Clc1cc(C2CCC2)[nH]n1

| product | barrier (kJ/mol) | reaction energy (kJ/mol) |
|---|---|---|
| ClC1=CC(C2CCC2)N=N1 | 226 ± 3 | +118 ± 3 |
| C=C(CC)c1cc(Cl)n[nH]1 | 335 ± 9 | -31 ± 3 |


# CC(=O)Nc1cc(CC(=O)O)[nH]n1

| product | barrier (kJ/mol) | reaction energy (kJ/mol) |
|---|---|---|
| CC(=O)/N=c1\cc(CC(=O)O)[nH][nH]1 | 258 ± 4 | +95 ± 4 |
| C=C=O.Nc1cc(CC(=O)O)[nH]n1 | 327 ± 4 | +170 ± 4 |
| C.O=C=Nc1cc(CC(=O)O)[nH]n1 | 371 ± 4 | +71 ± 4 |
| C/C([O-])=N\C1=N[NH+]=C(CC(=O)O)C1 | 385 ± 4 | +160 ± 4 |